Calculated relative energies of isomers, kJ/mol (gas phase, no zero-point energy; best shapes found; ±2 kJ/mol)

CO[C@@H](Cl)[C@H]1S[C@@H]1N  0
CO/C(Cl)=C/C(N)S  32
CO/C(Cl)=C/C([NH3+])[S-]  113